Easiest reactions found, calculated (electronic energies, gas phase; reactants and products apart; closed-shell steps only)

Reactions of C/C(=C(\Cl)Br)C(C)N
1. C=C/C(C)=C(/Cl)Br.N; activation energy 73.0 ± 0.6 kcal/mol, ΔE = 13.3 ± 0.6 kcal/mol
2. C/C=C(\Cl)Br.CC=N; activation energy 78.5 ± 0.6 kcal/mol, ΔE = 19.3 ± 0.6 kcal/mol
3. C/C(Cl)=C(/Br)C(C)N; activation energy 90.4 ± 0.7 kcal/mol, ΔE = -3.6 ± 0.6 kcal/mol

Reactions of O=C=C1[C@@H]2O[C@]12Cl
1. O=C=C=CC(=O)Cl; activation energy 3.8 ± 0.5 kcal/mol, ΔE = -70.2 ± 0.5 kcal/mol
2. O=C=C=C(Cl)C=O; activation energy 6.1 ± 0.5 kcal/mol, ΔE = -62.8 ± 0.5 kcal/mol

Reactions of C=C1O[C@@]2(O)CO[C@](Cl)(C2)S1
1. C=C(O)SC1(Cl)CC(=O)CO1; activation energy 48.3 ± 0.8 kcal/mol, ΔE = 1.6 ± 0.8 kcal/mol
2. CC(=O)SC1(Cl)CC(O)=CO1; activation energy 50.0 ± 0.8 kcal/mol, ΔE = -2.8 ± 0.8 kcal/mol
3. CC(=O)SC1(Cl)CC(=O)CO1; activation energy 53.9 ± 0.8 kcal/mol, ΔE = -17.9 ± 0.8 kcal/mol
4. CC(=S)OC1(O)C=C(Cl)OC1; activation energy 56.6 ± 0.8 kcal/mol, ΔE = 2.6 ± 0.8 kcal/mol
5. C=C(O)SC1(Cl)C=C(O)CO1; activation energy 61.0 ± 0.8 kcal/mol, ΔE = 11.4 ± 0.8 kcal/mol
6. C=C(O)SC1(Cl)CC(O)=CO1; activation energy 63.5 ± 0.8 kcal/mol, ΔE = 12.5 ± 0.8 kcal/mol
7. C=C1OC(=O)COC(C)(Cl)S1; activation energy 81.8 ± 0.8 kcal/mol, ΔE = -2.0 ± 0.8 kcal/mol
8. C=C1OC(=O)CC(Cl)(OC)S1; activation energy 83.5 ± 0.8 kcal/mol, ΔE = -3.6 ± 0.8 kcal/mol

Reactions of C#COC[C@@]1(N)NO[C@]1(N)O
1. C#COCC(N)(NO)C(=N)O; activation energy 30.7 ± 0.8 kcal/mol, ΔE = -9.5 ± 0.8 kcal/mol
2. C#COCC(=N)N.NC(=O)O; activation energy 36.8 ± 0.8 kcal/mol, ΔE = -59.8 ± 0.8 kcal/mol
3. C#COCC1(N)NOC1=N.O; activation energy 59.9 ± 0.8 kcal/mol, ΔE = 13.8 ± 0.8 kcal/mol

Reactions of BNC(C)(C)C(C)F
1. CC1(C)NBCC1F.[H][H]; activation energy 57.2 ± 0.6 kcal/mol, ΔE = 11.5 ± 0.6 kcal/mol
2. BNC(C)(C)C=C.F; activation energy 58.6 ± 0.6 kcal/mol, ΔE = 17.9 ± 0.6 kcal/mol
3. BN=C(C)C(C)F.C; activation energy 111.1 ± 0.6 kcal/mol, ΔE = 24.1 ± 0.6 kcal/mol
4. BN=C(C)C.CCF; activation energy 111.2 ± 0.6 kcal/mol, ΔE = 27.2 ± 0.6 kcal/mol

Reactions of C#C/C(CBr)=C(N)\C=C(/C)Cl
1. CC1(Cl)C=C=C(CBr)C(N)=C1; activation energy 38.0 ± 0.8 kcal/mol, ΔE = 11.5 ± 0.8 kcal/mol

Reactions of C/N=C(\C)C(O)/C(C)=C\F
1. C=C=CF.CN/C(C)=C\O; activation energy 67.9 ± 0.7 kcal/mol, ΔE = 51.1 ± 0.7 kcal/mol
2. C=N[C@@]1(C)[C@@H](O)[C@]1(C)CF; activation energy 73.5 ± 0.8 kcal/mol, ΔE = 13.8 ± 0.7 kcal/mol
3. C/C=C/F.C/N=C(\C)C=O; activation energy 96.8 ± 0.7 kcal/mol, ΔE = 18.4 ± 0.7 kcal/mol

Reactions of CO/C=C\NCS
1. CO/C=C\[NH2+]C[S-]; activation energy 34.2 ± 0.5 kcal/mol, ΔE = 25.2 ± 0.5 kcal/mol
2. COC/C=[NH+]\C[S-]; activation energy 34.8 ± 0.5 kcal/mol, ΔE = 25.3 ± 0.5 kcal/mol
3. COC/C=[NH+]/C[S-]; activation energy 38.8 ± 0.5 kcal/mol, ΔE = 21.6 ± 0.5 kcal/mol
4. C=N/C=C\OC.S; activation energy 44.0 ± 0.5 kcal/mol, ΔE = 17.7 ± 0.5 kcal/mol

Reactions of CC=C=C(C)P.CN1NC1(C)O
1. C/C=C/[C@@](C)(P)O[C@]1(C)NN1C; activation energy 51.0 ± 0.8 kcal/mol, ΔE = -20.0 ± 0.8 kcal/mol
2. C/C(P)=C/[C@@H](C)O[C@@]1(C)NN1C; activation energy 55.1 ± 0.8 kcal/mol, ΔE = -23.6 ± 0.8 kcal/mol

Reactions of CCCSSC.N=C=NO
1. CCCSSCC(=N)NO; activation energy 63.0 ± 0.7 kcal/mol, ΔE = -32.5 ± 0.7 kcal/mol

Reactions of CC1(C)CC(N)=C1C#CCl
1. C=C(N)C(C#CCl)=C(C)C; activation energy 37.8 ± 0.7 kcal/mol, ΔE = -1.6 ± 0.7 kcal/mol
2. CC1(C)CC(=N)C1=C=CCl; activation energy 41.2 ± 0.8 kcal/mol, ΔE = -4.2 ± 0.7 kcal/mol
3. C=C(C)CC(N)=C=C=CCl; activation energy 53.6 ± 0.7 kcal/mol, ΔE = 1.7 ± 0.7 kcal/mol
4. C[C@@]12C[C@@H](N)[C@]1(C#CCl)C2; activation energy 85.9 ± 2.1 kcal/mol, ΔE = 14.9 ± 0.7 kcal/mol
5. CC(C)(C)C(=C=N)C#CCl; activation energy 92.4 ± 0.7 kcal/mol, ΔE = 6.4 ± 0.7 kcal/mol

Reactions of CCC(S)CO.O=CC(O)(O)O
1. CC[C@@H](CO)S[C@H](O)C(O)(O)O; activation energy 35.6 ± 0.8 kcal/mol, ΔE = -17.2 ± 0.8 kcal/mol